Isomers by computed energy, kcal/mol (gas phase, no zero-point energy; best shapes found; ±0.6 kcal/mol)

| isomer | energy |
|---|---|
| NC1CNC(=O)C1=O | 0.0 |
| N=C1C(=O)NCC1O | 0.5 |
| N=C1OCCNC1=O | 2.6 |
| N[C@@]12O[C@@H]1CNC2=O | 13.2 |
| NC1(C=O)CNC1=O | 15.3 |
| N[C@@]12O[C@@H]1CN=C2O | 26.9 |
| [NH2+]=C1C([O-])=NCC1O | 33.0 |
| NC1([O-])CC=[NH+]C1=O | 50.9 |

| isomer | energy |
|---|---|
| CC1=C2C[C@@H](C)OC2=C[C@@H]1N | 0.0 |
| CC1=C2C[C@@H](C)O[C@@]2(N)C=C1 | 2.9 |
| C=C(C)C1=C(C=N)OC(C)C1 | 4.5 |
| CC1=C[C@@H](N)C2=C1C[C@@H](C)O2 | 4.7 |
| CC1=C2C[C@@H](C)O[C@]23N[C@@H]3C1 | 14.4 |
| CC(/C=C\N)=C1/[C]OC(C)C1 | 35.2 |